Computed activation energies (gas phase, electronic energies; closed-shell steps only; from a machine-learned potential)

reaction, barrier (eV)
C=C/C(C)=N/C(C)(Cl)CF -> C=CC(=C)/N=C(/C)CF.Cl | 1.48 ± 0.03
C=C/C(C)=N/C(C)(Cl)CF -> C=C=C(C)NC(C)(Cl)CF | 2.94 ± 0.03
CC[C@]1(/C=C\F)C[C@]1(Cl)OC -> CCC(=C=CF)C(C)(Cl)OC | 2.67 ± 0.09
CC[C@]1(/C=C\F)C[C@]1(Cl)OC -> C=C.COC1(Cl)C/C1=C/CF | 3.09 ± 0.03
O=C(F)[C@@H]1N[C@@H](S)N1 -> NC(NC=S)C(=O)F | 1.31 ± 0.02
O=C(F)[C@@H]1N[C@@H](S)N1 -> O=C(F)C1N=CN1.S | 1.81 ± 0.02
O=C(F)[C@@H]1N[C@@H](S)N1 -> N=CC(=O)F.N=CS | 2.10 ± 0.03
OC#CSCCO -> C=CO.OC=C=S | 1.87 ± 0.02
OC#CSCCO -> OC1[C]SCCO1 | 2.28 ± 0.03
OC#CSCCO -> [O-]C=C=[S+]CCO | 2.51 ± 0.02
OC#CSCCO -> O[C]C1OCCS1 | 2.62 ± 0.02
OC#CSCCO -> C=CSC#CO.O | 3.02 ± 0.02
OC#CSCCO -> C=O.CSC#CO | 4.73 ± 0.02